Easiest computed reactions found for CC(C)c1ccco1, by partner (gas phase, electronic energies; relative to separate molecules)

borane: B[C@@H]1C=CO[C@H]1C(C)C, barrier -1.5 ± 0.6 kcal/mol, ΔE -14.6 ± 0.6 kcal/mol
ozone: CC(C)C1=C[C@@H]2OOO[C@@H]2O1, barrier 2.3 ± 1.1 kcal/mol, ΔE -48.9 ± 1.1 kcal/mol
hydrogen bromide: CC(C)C1(Br)C=CCO1, barrier 16.8 ± 0.6 kcal/mol, ΔE -3.5 ± 0.7 kcal/mol
diazomethane: CC(C)C1=C[C@@H]2N=NC[C@@H]2O1, barrier 20.9 ± 0.8 kcal/mol, ΔE -23.5 ± 0.8 kcal/mol
methylborane: CB[C@@H]1C=C[C@@H](C(C)C)O1, barrier 23.1 ± 0.7 kcal/mol, ΔE -10.6 ± 0.7 kcal/mol
hydroxyborane: CC(C)C1=CCC(BO)O1, barrier 25.2 ± 0.7 kcal/mol, ΔE -16.7 ± 0.7 kcal/mol
hydrogen cyanide: CC(C)[C@@]12C=C[C@@H](C=N1)O2, barrier 30.8 ± 0.7 kcal/mol, ΔE 13.0 ± 0.7 kcal/mol
hydrogen sulfide: CC(C)C1(S)C=CCO1, barrier 35.5 ± 0.6 kcal/mol, ΔE 0.4 ± 0.6 kcal/mol
pyridine: CC(C)C1=C[C@@H]2[C@H]3C=C[C@H](N=C3)[C@@H]2O1, barrier 36.0 ± 1.0 kcal/mol, ΔE 8.2 ± 1.0 kcal/mol
isoprene: C=CC(C)(C)C(C)(C)c1ccco1, barrier 41.1 ± 2.1 kcal/mol, ΔE -16.5 ± 0.5 kcal/mol